Calculated reaction energies (gas phase, electronic energies; reactants and products apart; ±0.5 kcal/mol)

CO/C=C(\CC[OH:1])[C:2](C)=[O:3] → CO/C=C1\CC[O:1][C:2]1(C)[OH:3] (rearrangement): broken O1–H4; formed O1–C2, O3–H4; energy change +2 kcal/mol

CO/[CH:1]=C(/C(C)=O)[CH2:2][CH2:3][OH:4] → CO[CH2:1]C(C(C)=O)=[CH2:2].[CH2:3]=[O:4] (loss of formaldehyde): broken C2–C3, O4–H5; formed C1–H5; energy change +26 kcal/mol

CO/C=C(/C(C)=O)[CH2:1][CH2:2][OH:3] → CO/C=C(/C(C)=O)[CH:1]=[CH2:2].[OH2:3] (loss of water): broken C1–H4, C2–O3; formed O3–H4; energy change +15 kcal/mol

CC(=O)/[C:3](=C/[O:2][CH3:1])CCO → CC(=O)[C:3](C=[O:2])(CCO)[CH3:1] ([1,3] shift of a group): broken C1–O2; formed C1–C3; energy change -13 kcal/mol

---

CC1[N:1]=[C:2]1C=S.CS[C:3]#C[CH2:4]N → CS[C:3](=C=[CH:4]N)[C@@:2]1(C=S)[C@H](C)[NH:1]1 (addition): broken C4–H5; formed N1–H5, C2–C3; energy change -39 kcal/mol

---

O=[CH:3][CH:1](F)C#[N:2] → F[CH:1]=C=[NH:2].[O+]#[C-:3] (loss of carbon monoxide): broken C1–C3, C3–H4; formed N2–H4; energy change +25 kcal/mol

---

C1OC[CH2:4]N=[CH:3]1.C[Si](N)(O)[CH:1]=[O:2] → C[Si@@](N)(O)[CH2:1][O:2][C@H:3]1COC[CH:4]=N1 (addition): broken C4–H5; formed C1–H5, O2–C3; energy change -14 kcal/mol

C1=N[CH2:3]COC1.C[Si](N)(O)[CH:1]=[O:2] → C[Si@@](N)(O)[C@@H:1]([OH:2])[C@@H:3]1COCC=N1 (addition): broken C3–H4; formed C1–C3, O2–H4; energy change -25 kcal/mol